Calculated reactions, lowest barriers found (electronic energies, gas phase; relative to separate molecules; products apart, ions in contact)

product, reaction energy, barrier (kcal/mol)

**O=C(SO)C(Br)OF**
O=CC(=O)[S+](O)F.[Br-]	-7.1 ± 2.1	24.6 ± 2.1
O=C(SO)C(F)OBr	-49.3 ± 0.6	29.5 ± 0.8
O=C(F)SO.O=CBr	-78.8 ± 0.6	32.0 ± 2.2
F.O=C(Br)C(=O)SO	-81.8 ± 0.6	37.4 ± 0.6

---

**CC[C@H]1OC[Si@H](SC)O1**
C/C=C/OC[SiH](O)SC	+10.1 ± 0.6	55.0 ± 0.6
C/C=C\O[SiH](CO)SC	+14.5 ± 0.6	66.0 ± 0.6
C=S.CCC1OC[SiH2]O1	+52.9 ± 0.6	67.2 ± 0.6
CO[C@@H]1CC[Si@@H](SC)O1	-3.0 ± 0.6	88.0 ± 0.7

---

**C[C@H]1C[C@@H](C)C(P)=C[C@@H]1Br**
Br.CC1=C(P)C=CC(C)C1	+18.2 ± 0.7	36.3 ± 0.8
C[C@H]1C[C@@H](C)[C@@H]2P[C@@H]2[C@@H]1Br	+0.2 ± 0.7	50.9 ± 2.1

---

**C=C(C)/N=C/N.C=C(CO)N=O**
CC1=N[C@H](N)[C@@](CO)(N=O)CC1	-35.9 ± 0.8	4.7 ± 0.8
C=C(COCC(C)/N=C/N)N=O	-11.9 ± 0.8	62.0 ± 0.8

---

**CC/C(=N/O)[C@H]1S[C@@H]1C**
CC/C(=C/C(C)S)N=O	+17.6 ± 0.6	38.0 ± 0.6
CC/C(=C\C(C)S)N=O	+17.4 ± 0.6	48.7 ± 0.6
CCC(/C=C(\C)S)=N/O	+2.4 ± 0.6	53.7 ± 2.1
CC/C(=C/C(C)=S)NO	+2.5 ± 0.6	62.3 ± 0.7
CCS/C=C(\CC)N=O	+14.6 ± 0.6	69.8 ± 0.6

---

**C/N=C(/C=O)C/C(N)=C\F**
C/N=C1\CC(=N)[C@H](F)[C@H]1O	-12.9 ± 0.7	38.8 ± 0.7

---

**CC#CC(C)(C[SiH3])OC**
C=O.CC=C=C(C)C[SiH3]	+11.2 ± 0.6	46.0 ± 0.7
C/C=C1\[SiH2]CC1(C)OC	-17.2 ± 0.6	56.6 ± 0.6
COC1(C)C=C(C)[SiH2]C1	-35.7 ± 0.6	59.9 ± 0.6
C=C(C#CC)C[SiH3].CO	+15.0 ± 0.6	63.8 ± 0.6
C=C=C=C(C)C[SiH3].CO	+24.8 ± 0.7	71.8 ± 0.7

---

**CCC(N)(Cl)N(C)C**
CCC(N)=[N+](C)C.[Cl-]	-3.7 ± 0.6	5.5 ± 0.6
C/C=C(\Cl)N(C)C.N	+19.4 ± 0.6	77.0 ± 0.6